Computed reactions, easiest found (gas phase, electronic energies; relative to separate molecules; ±0.8 kcal/mol)

Reactions of C=C/C=C/OC.CC(=N)CC#N

| product | barrier (kcal/mol) | reaction energy (kcal/mol) | kind |
|---|---|---|---|
| COC1C=CCN=C1CC(C)=N | 34.1 | -17.6 | [4+2] cycloaddition |